Calculated start, saddle point and product (gas phase, no zero-point energy; ±0.5 kcal/mol)

CO/C=C(\CO)C(C)OC → C/C=C(/CO)COC.C=O (loss of formaldehyde)

24
reactant, positions in Å
C 1.528 -2.206 2.145
O 0.937 -2.087 0.863
C 0.136 -0.999 0.729
C -0.254 -0.538 -0.463
C 0.214 -1.171 -1.745
O 1.045 -0.313 -2.516
C -1.205 0.622 -0.605
C -1.810 1.154 0.681
O -0.597 1.674 -1.379
C 0.435 2.371 -0.701
H 0.769 -2.173 2.929
H 2.256 -1.410 2.312
H 2.030 -3.167 2.172
H -0.203 -0.563 1.662
H -0.662 -1.471 -2.332
H 0.798 -2.061 -1.534
H 0.575 0.526 -2.578
H -2.021 0.297 -1.255
H -2.434 2.015 0.451
H -1.051 1.466 1.398
H -2.429 0.391 1.149
H 0.030 3.040 0.060
H 1.143 1.681 -0.240
H 0.954 2.962 -1.451

24
transition state, 46 kcal/mol above the reactant
C 2.166 -1.217 1.751
O 1.305 -1.456 0.649
C 0.214 -0.659 0.634
C -0.657 -0.737 -0.471
C -0.170 -1.372 -1.747
O 0.749 -0.526 -2.419
C -1.663 0.192 -0.547
C -2.248 0.953 0.599
O -0.323 1.759 -1.167
C 0.651 1.825 -0.310
H 1.628 -1.339 2.694
H 2.583 -0.211 1.695
H 2.965 -1.947 1.688
H -0.177 -0.398 1.615
H -1.036 -1.587 -2.381
H 0.349 -2.305 -1.545
H 0.398 0.374 -2.324
H -2.227 0.221 -1.470
H -2.746 1.847 0.234
H -1.493 1.264 1.319
H -2.983 0.339 1.122
H 0.549 2.548 0.510
H 0.681 0.717 0.337
H 1.667 1.754 -0.716

24
product, +8 kcal/mol relative to the reactant
C 2.016 -1.627 1.950
O 0.998 -1.716 0.981
C 0.380 -0.459 0.776
C -0.600 -0.580 -0.347
C 0.010 -0.858 -1.693
O 0.855 0.201 -2.125
C -1.923 -0.430 -0.220
C -2.705 -0.164 1.028
O 0.098 2.966 -2.103
C 1.105 3.240 -1.495
H 1.616 -1.301 2.915
H 2.793 -0.922 1.638
H 2.452 -2.615 2.060
H -0.094 -0.120 1.701
H -0.782 -1.048 -2.424
H 0.645 -1.741 -1.639
H 0.307 0.987 -2.245
H -2.514 -0.511 -1.126
H -3.146 0.834 1.001
H -2.102 -0.245 1.928
H -3.530 -0.871 1.110
H 1.370 4.284 -1.278
H 1.147 0.278 0.503
H 1.786 2.454 -1.142

Changing bonds at start, saddle and product (Å; atoms numbered as listed): C7-O9 1.44, 2.15, 4.38; C10-H23 1.09, 1.28, 3.57; C3-H23 3.02, 1.48, 1.10